Easiest computed reactions found for COC(=O)CC(=O)SC, by partner (gas phase, no zero-point energy; relative to separate molecules; products apart, ions in contact; ±0.8 kcal/mol)

| partner | products | barrier (kcal/mol) | reaction energy (kcal/mol) |
|---|---|---|---|
| hydroxyborane | COC(CC(=O)SC)OBO | 18 | -38 |
| hydrogen fluoride | COC(O)(F)CC(=O)SC | 34 | 0 |
| hydroxylamine | COC(=O)CC(=O)NO.CS | 35 | -6 |
| dimethylamine | COC(=O)CC(=O)[S-].C[NH+](C)C | 35 | 10 |
| hydrazine | COC(=O)CC(O)(NN)SC | 37 | -9 |
| silane | COC(=O)CC(O[SiH3])SC | 38 | -33 |
| hydrogen cyanide | COC(=O)/C=C(\OC=N)SC | 40 | 10 |
| nitrone | COC(=O)CC(=O)SCCN(C)O | 40 | -19 |
| phenol | CO.CSC(=O)CC(=O)Oc1ccccc1 | 46 | 7 |
| cyclopentadiene | COC(=O)CC(OC1C=CC=C1)SC | 54 | 8 |